Retro-[4+2] cycloaddition, calculated reaction energy and barrier (electronic energies, gas phase; products apart)

reaction energy, barrier in kJ/mol
- CN1C=CC[SiH2]O1 → C=C/C=N/C.O=[SiH2]: 53 ± 2, 79 ± 2
- C=CCC1=CCN=C(C)O1 → C=CCC(=O)C=C.CC#N: 57 ± 3, 171 ± 3
- C/C=C1\NC=CCS1 → C=CC=N.CC=C=S: 165 ± 2, 216 ± 2
- CC1OC=CCO1 → C=CC=O.CC=O: 63 ± 1, 150 ± 1
- C=CC1=C=CNNC1 → C=CC#CC=N.C=N: -27 ± 2, 131 ± 2
- O=C1SN=C(O)NS1 → N=C(O)N=S.O=C=S: 78 ± 9, 186 ± 9